Easiest calculated reactions found for NC(=O)C=C=O, by partner (gas phase, electronic energies; relative to separate molecules; from a machine-learned potential, ±0.6 kcal/mol)

- methanol → CO/C(O)=C/C(N)=O (barrier 26.1 kcal/mol, reaction energy -28.6 kcal/mol)
- borane → BO/C=C\C(N)=O (barrier 5.6 kcal/mol, reaction energy -55.9 kcal/mol)
- hydrogen bromide → NC(=O)CC(=O)Br (barrier 10.9 kcal/mol, reaction energy -24.8 kcal/mol)
- aniline → N=C1C=CC=CC1C(=O)CC(N)=O (barrier 32.4 kcal/mol, reaction energy +2.1 kcal/mol)
- formonitrile oxide → NC1=CC(=O)ON=CO1 (barrier 20.9 kcal/mol, reaction energy -22.5 kcal/mol)
- phosphaethene → NC1=CC(=O)CPO1 (barrier 11.3 kcal/mol, reaction energy -41.8 kcal/mol)
- hydrogen cyanide → Nc1cc(=O)nco1 (barrier 16.6 kcal/mol, reaction energy -18.3 kcal/mol)
- methanethiol → CSC(=O)/C=C(/N)O (barrier 4.8 kcal/mol, reaction energy -27.2 kcal/mol)
- diazomethane → NC(=O)/C=C1\N=NCO1 (barrier 22.3 kcal/mol, reaction energy -26.1 kcal/mol)
- trimethylphosphine → CP(C)CC(=O)/C=C(/N)O (barrier 39.9 kcal/mol, reaction energy -22.5 kcal/mol)
- dimethylamine → CNCC(=O)/C=C(/N)O (barrier 38.9 kcal/mol, reaction energy -23.1 kcal/mol)
- nitrone → CN1COC(N)(C=C=O)O1 (barrier 23.4 kcal/mol, reaction energy -2.3 kcal/mol)
- vinyl alcohol → NC(=O)/C=C(/O)CC=O (barrier 7.6 kcal/mol, reaction energy -27.8 kcal/mol)